Computed reactions, easiest found (gas phase, electronic energies; reactants and products apart; ±0.8 kcal/mol)

# CC=C=C/N=C(/C)N
* C/C=C/C=N\C(C)=N, barrier 24.6 kcal/mol   reaction energy -14.0 kcal/mol
* C=C/C=C\N=C(\C)N, barrier 69.1 kcal/mol   reaction energy -16.2 kcal/mol

---

# CC(=O)C#CC(C)(C)CS
* C=S.CC(=O)C=C=C(C)C, barrier 42.6 kcal/mol   reaction energy 22.5 kcal/mol
* CC(O)=C=C1CC1(C)CS, barrier 76.1 kcal/mol   reaction energy 27.2 kcal/mol
* C=S.CC(=O)C#CC(C)C, barrier 80.2 kcal/mol   reaction energy 28.4 kcal/mol

---

# N/C=C/OCCl.O=C1[C@@H]2C=N[C@H]12
* N=C[C@H](OCCl)[C@@]1(O)[C@H]2N=C[C@H]21, barrier 28.8 kcal/mol   reaction energy -19.1 kcal/mol

---

# C#CN1C(=C)[C@](O)(CC)[C@H]1C
* C#C[C@](O)(CC)[C@@H](C)N=C=C, barrier 53.2 kcal/mol   reaction energy 2.0 kcal/mol
* C#CN(C=C)C(C)C(=O)CC, barrier 76.2 kcal/mol   reaction energy -8.9 kcal/mol
* C#CN(CC)C(=C)C(=O)CC, barrier 79.3 kcal/mol   reaction energy -8.6 kcal/mol

---

# O=CC1=CC1=O.OCOC(O)=S
* O=CC1(SC(=O)OCO)C=C1O, barrier 1.3 kcal/mol   reaction energy -21.4 kcal/mol

---

# C[C@H]1CC(=O)[C@](C)(Br)OC1=O
* CC(=O)C(=O)CC(C)C(=O)Br, barrier 34.0 kcal/mol   reaction energy 7.8 kcal/mol
* CC(=C=O)CC(=O)C(C)(O)Br, barrier 59.1 kcal/mol   reaction energy 26.0 kcal/mol
* CC(=O)C(=O)CC(C)Br.[C-]#[O+], barrier 63.1 kcal/mol   reaction energy 18.1 kcal/mol
* C=CC(=O)OC(C)(Br)C(=C)O, barrier 68.2 kcal/mol   reaction energy 29.1 kcal/mol
* C=C(C)C(=O)OC(C)(Br)C=O, barrier 81.7 kcal/mol   reaction energy 21.6 kcal/mol